Easiest reactions found, calculated (gas phase, no zero-point energy; reactants and products apart)

Start: Br.O/C=C/C1CC1

| product | reaction energy (kcal/mol) | barrier (kcal/mol) |
|---|---|---|
| OC(Br)CC1CC1 | -22.1 ± 0.5 | 18.2 ± 0.5 |

Start: CS(=O)/C=C/O

| product | reaction energy (kcal/mol) | barrier (kcal/mol) |
|---|---|---|
| C[S+](O)/C=C/[O-] | +8.5 ± 0.4 | 47.0 ± 0.4 |
| C[S+](O)/[C-]=C/O | +35.7 ± 0.4 | 48.5 ± 0.4 |
| [CH2-][S+](O)/C=C/O | +29.8 ± 0.4 | 49.8 ± 0.4 |
| CS(=O)CC=O | -6.7 ± 0.4 | 59.4 ± 0.4 |
| CSO/C=C/O | +6.4 ± 0.4 | 72.4 ± 0.4 |

Start: C/N=C/C(C)N.FC1=CC2CN12

| product | reaction energy (kcal/mol) | barrier (kcal/mol) |
|---|---|---|
| C/C(N)=C\N(C)[C@@H]1[C@@H](F)N2C[C@@H]12 | -31.2 ± 0.8 | 32.4 ± 0.9 |

Start: C=C=C(O)C(N)(CC)PN

| product | reaction energy (kcal/mol) | barrier (kcal/mol) |
|---|---|---|
| C=C/C(O)=C(/N)CC.N=P | +12.7 ± 0.7 | 28.2 ± 0.7 |
| C=CC(=O)C(N)(CC)PN | -23.4 ± 0.7 | 48.6 ± 0.7 |
| C=C=C(O)C([NH3+])(CC)[P-]N | +38.4 ± 0.7 | 48.8 ± 0.7 |
| CCC1(N)C(O)=CCP1N | -43.2 ± 0.7 | 84.1 ± 0.7 |